Calculated reactions (electronic energies, gas phase; products apart; closed-shell steps only; machine-learned potential, ±0.5 kcal/mol)

reactant: NC/[CH:1]=[N:2]/[F:3]
product: NC[C:1]#[N:2].[FH:3]
bonds: broken C1–H4, N2–F3; formed F3–H4
barrier: 47 kcal/mol
reaction energy: -43 kcal/mol

---

reactant: COC(=O)COC(C=[CH2:1])=[O:2]
product: COC(=O)COC1=C[CH2:1][O:2]1
bonds: formed C1–O2
barrier: 65 kcal/mol
reaction energy: 44 kcal/mol

reactant: COC([CH2:3]OC(=O)[CH:2]=[CH2:1])=[O:4]
product: COC1=[CH:3]OC(=O)[CH2:2][CH2:1][O:4]1
bonds: broken C3–H5; formed C1–O4, C2–H5
barrier: 69 kcal/mol
reaction energy: 27 kcal/mol

reactant: C=CC(=O)O[CH2:1]C(OC)=[O:2]
product: C=CC(=O)O/[CH:1]=C(\OC)[OH:2]
bonds: broken C1–H3; formed O2–H3
barrier: 74 kcal/mol
reaction energy: 32 kcal/mol

reactant: C=[CH:1]C(OCC(=O)OC)=[O:2]
product: C=[C:1]=C(OCC(=O)OC)[OH:2]
bonds: broken C1–H3; formed O2–H3
barrier: 79 kcal/mol
reaction energy: 45 kcal/mol

reactant: C=[CH:1]C(=O)OC[C:2](OC)=[O:3]
product: C=[C:1]1C(=O)OC[C:2]1(OC)[OH:3]
bonds: broken C1–H4; formed C1–C2, O3–H4
barrier: 87 kcal/mol
reaction energy: 10 kcal/mol